Computed reactions, easiest found (gas phase, electronic energies; products apart; closed-shell steps only)

C=C=C(S)OC(S)C(C)C
- C=CC(=O)S.CC(C)C=S: barrier 20.2 ± 0.7 kcal/mol   ΔE = -17.7 ± 0.7 kcal/mol
- C=CC(=S)OC(S)C(C)C: barrier 37.4 ± 0.8 kcal/mol   ΔE = -32.1 ± 0.7 kcal/mol  ([1,3] hydrogen shift)
- C=C=C(O)S.CC(C)C=S: barrier 44.0 ± 0.7 kcal/mol   ΔE = +16.2 ± 0.7 kcal/mol
- CC#CS.CC(C)C(=O)S: barrier 45.8 ± 0.7 kcal/mol   ΔE = -7.2 ± 0.7 kcal/mol
- CC1=C(S)OC(C(C)C)S1: barrier 56.4 ± 0.7 kcal/mol   ΔE = -38.3 ± 0.7 kcal/mol

---

CO[C@H]1C[C@H]2N[C@H]21
- COC1[CH-][NH+]=CC1: barrier 44.8 ± 2.1 kcal/mol   ΔE = +1.9 ± 0.5 kcal/mol  (ring opening)
- C=CN/C=C/OC: barrier 47.7 ± 0.5 kcal/mol   ΔE = -12.7 ± 0.5 kcal/mol
- CO[C@H]1C=C[C@H]1N: barrier 73.0 ± 0.5 kcal/mol   ΔE = -7.7 ± 0.5 kcal/mol

---

C[Si](C)(C)CC(=N)CCCF
- C[Si](C)(C)/C=C(\N)CCCF: barrier 61.2 ± 0.8 kcal/mol   ΔE = +4.1 ± 0.8 kcal/mol  ([1,3] hydrogen shift)
- C=CCC(=N)C[Si](C)(C)C.F: barrier 64.6 ± 0.8 kcal/mol   ΔE = +13.5 ± 0.8 kcal/mol  (loss of hydrogen fluoride)
- C[Si](C)(C)C/C(N)=C\CCF: barrier 86.2 ± 0.8 kcal/mol   ΔE = +5.0 ± 0.8 kcal/mol  ([1,3] hydrogen shift)
- CC(=N)CC(CF)[Si](C)(C)C: barrier 94.5 ± 0.8 kcal/mol   ΔE = +2.3 ± 0.8 kcal/mol
- C[Si](C)(C)C.N#CCCCF: barrier 99.0 ± 0.8 kcal/mol   ΔE = +6.5 ± 0.8 kcal/mol
- CCCF.C[Si](C)(C)CC#N: barrier 99.8 ± 0.8 kcal/mol   ΔE = +4.8 ± 0.8 kcal/mol
- CCCF.C[Si](C)(C)C=C=N: barrier 102.3 ± 0.8 kcal/mol   ΔE = +27.2 ± 0.8 kcal/mol

---

C/N=C1\NCON1
- CNC1=NOCN1: barrier 49.8 ± 0.5 kcal/mol   ΔE = -8.4 ± 0.5 kcal/mol  ([1,3] hydrogen shift)
- C=[NH+]/C(=N\C)N[O-]: barrier 54.2 ± 2.2 kcal/mol   ΔE = +47.1 ± 2.1 kcal/mol  (ring opening)
- C=NC1=NCON1.[H][H]: barrier 60.3 ± 0.5 kcal/mol   ΔE = +32.7 ± 0.5 kcal/mol  (loss of hydrogen)
- C=N/C(=N\C)NO: barrier 67.3 ± 0.5 kcal/mol   ΔE = +8.6 ± 0.5 kcal/mol